Loss of ethylene, calculated reaction energy and barrier (gas phase, no zero-point energy; products apart; closed-shell steps only; machine-learned potential)

reaction energy, barrier in kcal/mol
CCB(C)C(C)NO>>C=C.CBC(C)NO  35 ± 1  35 ± 1
C=CC(O)P(C)C>>C=C.CP(C)C=O  16 ± 1  88 ± 1
C=CC(O)C(F)F>>C=C.O=CC(F)F  23 ± 1  93 ± 1
CCC(CN)C(=O)F>>C=C.NC/C=C(\O)F  51 ± 1  72 ± 1
C=CC(O)CC#N>>C=C.N#CCC=O  19 ± 1  92 ± 1
C=CC(O)C(=O)OC>>C=C.COC(=O)C=O  24 ± 1  81 ± 2
C=CC(O)CC>>C/C=C/O.C=C  24 ± 1  61 ± 1
C=CC(O)CC>>C=C.CCC=O  15 ± 1  89 ± 1
CCS/C(F)=N\C(C)(Cl)CO>>C=C.CC(Cl)(CO)/N=C(/F)S  26 ± 1  74 ± 1
C=CC(O)N(C)C>>C=C.CN(C)C=O  -2 ± 1  71 ± 1